Easiest reactions found, calculated (gas phase, no zero-point energy; products apart; closed-shell steps only; from a machine-learned potential)

From COCC(=O)C(O)C1CCC1
  C=C(O)C(O)C1CCC1.C=O   activation energy 62.9 ± 0.4 kcal/mol   ΔE 19.1 ± 0.4 kcal/mol
  CCC/C=C(\O)C(=O)COC   activation energy 71.8 ± 2.0 kcal/mol   ΔE -11.2 ± 0.4 kcal/mol


From C[Si](C)(C)CC(=O)[C@@H](O)[C@@H]1CO1
  C[Si](C)(C)CC(=O)C(O)CC=O   activation energy 57.6 ± 2.2 kcal/mol   ΔE -21.6 ± 0.8 kcal/mol
  CC(=O)C(O)C(=O)C[Si](C)(C)C   activation energy 62.3 ± 2.2 kcal/mol   ΔE -28.7 ± 0.8 kcal/mol
  C[Si](C)(C)C.O=CC1CO1.[C-]#[O+]   activation energy 78.1 ± 0.9 kcal/mol   ΔE 25.2 ± 0.8 kcal/mol
  C[Si](C)(C)C=C=O.OCC1CO1   activation energy 96.5 ± 0.8 kcal/mol   ΔE 25.2 ± 0.8 kcal/mol
  C[Si](C)(C)CC=O.O=CC1CO1   activation energy 102.6 ± 0.8 kcal/mol   ΔE 24.3 ± 0.8 kcal/mol


From CC(=O)NCC(=O)C(O)c1cccs1
  C/C(O)=N\CC(=O)C(O)c1cccs1   activation energy 50.9 ± 1.0 kcal/mol   ΔE 14.9 ± 1.0 kcal/mol
  CC(=O)NCC(=O)C=O.c1ccsc1   activation energy 80.5 ± 1.0 kcal/mol   ΔE 21.6 ± 1.0 kcal/mol
  C.O=C=NCC(=O)C(O)c1cccs1   activation energy 89.6 ± 1.0 kcal/mol   ΔE 19.1 ± 1.0 kcal/mol


From C=CCCC(=O)C(O)C(=C)C
  C=C(C)/C(O)=C1/CCC(C)O1   activation energy 50.2 ± 0.5 kcal/mol   ΔE -6.0 ± 0.5 kcal/mol
  C=CCC[C@@]1(O)O[C@@H]1C(=C)C   activation energy 53.8 ± 0.4 kcal/mol   ΔE 14.2 ± 0.4 kcal/mol
  CC1(C)CC=CCC(=O)C1O   activation energy 56.0 ± 0.4 kcal/mol   ΔE -22.2 ± 0.4 kcal/mol
  C=C(C)[C@@H](O)C1=CC[C@H](C)O1   activation energy 66.4 ± 0.5 kcal/mol   ΔE -2.2 ± 0.5 kcal/mol
  C=C(C)[C@@H](O)[C@@H]1CC=CCO1   activation energy 70.1 ± 0.4 kcal/mol   ΔE 0.0 ± 0.4 kcal/mol
  C=C(C)C=O.C=CCC.[C-]#[O+]   activation energy 76.5 ± 0.4 kcal/mol   ΔE 15.5 ± 0.4 kcal/mol
  C=CC.C=CCCC(=O)C=O   activation energy 95.9 ± 0.5 kcal/mol   ΔE 20.5 ± 0.4 kcal/mol